Easiest reactions found, calculated (gas phase, electronic energies; reactants and products apart; closed-shell steps only)

Start: CSC1(C)CC1
* C=CC(C)SC, barrier 64.2 ± 0.4 kcal/mol, ΔE -5.4 ± 0.4 kcal/mol
* C=C(C)CSC, barrier 69.1 ± 2.1 kcal/mol, ΔE -7.2 ± 0.4 kcal/mol
* C=C1CC1.CS, barrier 84.5 ± 0.5 kcal/mol, ΔE 36.6 ± 0.4 kcal/mol
* CCC1(C)CS1, barrier 99.5 ± 2.0 kcal/mol, ΔE -12.4 ± 0.4 kcal/mol

* * *

Start: C=C1C/C1=N/O.CC(=S)OCCl
* C=C1C/C1=N/OC(C)(S)OCCl, barrier 33.4 ± 0.9 kcal/mol, ΔE -5.9 ± 0.8 kcal/mol
* CC(S)(CC1=CC/1=N/O)OCCl, barrier 37.5 ± 0.8 kcal/mol, ΔE -7.4 ± 0.8 kcal/mol

* * *

Start: CC(=S)/C(NN)=C1/CC1O
* C=C(C=[OH+])/C(NN)=C(\C)[S-], barrier 20.4 ± 0.7 kcal/mol, ΔE 9.0 ± 2.1 kcal/mol
* CC(=S)/C(=C/CC=O)NN, barrier 59.1 ± 0.7 kcal/mol, ΔE -26.3 ± 0.7 kcal/mol
* CC(=S)/C(NN)=C(/C)C=O, barrier 70.4 ± 0.7 kcal/mol, ΔE -25.9 ± 0.7 kcal/mol

* * *

Start: CO/C=C1\CCCCC1(Cl)Cl
* CO/C=C1\CCCC=C1Cl.Cl, barrier 39.6 ± 0.8 kcal/mol, ΔE 11.9 ± 0.8 kcal/mol
* C=CCC(Cl)(Cl)C(=C)COC, barrier 75.9 ± 0.8 kcal/mol, ΔE 28.5 ± 0.8 kcal/mol

* * *

Start: CC(C)/C=C(N)\C=C\N
* CC(C)=C/C(N)=C\CN, barrier 42.6 ± 0.6 kcal/mol, ΔE 4.4 ± 0.6 kcal/mol
* CC(C)[C@@H]1C(=N)C[C@@H]1N, barrier 73.0 ± 0.6 kcal/mol, ΔE 7.8 ± 0.6 kcal/mol
* CC(C)CC(=N)/C=C/N, barrier 79.8 ± 0.6 kcal/mol, ΔE -4.6 ± 0.6 kcal/mol
* C[C@@H]1CC(N)=C[C@H](N)C1, barrier 82.1 ± 2.1 kcal/mol, ΔE -15.6 ± 0.6 kcal/mol

* * *

Start: N=NC1=NC(=O)[C@@H]2C[C@H]12
* N#N.O=C1N[C][C@H]2C[C@@H]12, barrier 27.9 ± 0.6 kcal/mol, ΔE -23.8 ± 0.6 kcal/mol
* C=C/C=C(/N=N)N=C=O, barrier 51.1 ± 2.1 kcal/mol, ΔE -5.2 ± 0.6 kcal/mol
* N=Nc1cccc(=O)[nH]1, barrier 79.1 ± 0.7 kcal/mol, ΔE -32.8 ± 0.7 kcal/mol

* * *

Start: C=C(C)C(C)(C)C(O)=S
* C=C(C)C(C)(C)C(=O)S, barrier 28.4 ± 0.6 kcal/mol, ΔE -3.4 ± 0.6 kcal/mol
* C=C(C)C(C)C.O=C=S, barrier 77.6 ± 0.6 kcal/mol, ΔE -8.8 ± 0.6 kcal/mol

* * *

Start: C=C/C(=N/C(O)(S)Cl)[SiH2]C
* C=C/C(=N/C(=O)S)[SiH2]C.Cl, barrier 19.9 ± 0.7 kcal/mol, ΔE -8.8 ± 0.7 kcal/mol
* C=C/C(=N/C(=O)Cl)[SiH2]C.S, barrier 41.4 ± 0.7 kcal/mol, ΔE -5.2 ± 0.7 kcal/mol
* C=C/C=N/C(S)(Cl)O[SiH2]C, barrier 51.7 ± 0.8 kcal/mol, ΔE -29.9 ± 0.7 kcal/mol

* * *

Start: C=C1CC=C(C)C1(F)NC
* C=C1CC=C(C)/C1=N\C.F, barrier 35.1 ± 0.7 kcal/mol, ΔE 9.1 ± 0.7 kcal/mol
* C=C1C=CC(C)=C1NC.F, barrier 37.5 ± 0.7 kcal/mol, ΔE 11.4 ± 0.7 kcal/mol
* C=N.CC1=CCC(C)=C1F, barrier 59.8 ± 0.7 kcal/mol, ΔE 18.1 ± 0.7 kcal/mol
* C=C1[C@@H]2C[C@]2(C)[C@]1(F)NC, barrier 78.0 ± 0.7 kcal/mol, ΔE 28.7 ± 0.7 kcal/mol
* C=C(C/C=C/C)/C(F)=N/C, barrier 85.2 ± 2.1 kcal/mol, ΔE 8.3 ± 0.7 kcal/mol

* * *

Start: CP1CCOC2=C1N2
* C/P=C1\NC1=O.C=C, barrier 19.5 ± 0.6 kcal/mol, ΔE -12.5 ± 0.6 kcal/mol
* C/P=C1/NC1=O.C=C, barrier 20.0 ± 0.6 kcal/mol, ΔE -11.7 ± 0.6 kcal/mol

* * *

Start: C[C@@H]1N=C[C@@H]1N.OC1=C(Cl)CC1
* CC1=N[C@@H]([C@@]2(Cl)CC[C@@H]2O)[C@@H]1N, barrier 31.6 ± 0.9 kcal/mol, ΔE -35.3 ± 0.8 kcal/mol
* CC1=N[C@@H]([C@@]2(O)CC[C@@H]2Cl)[C@@H]1N, barrier 34.8 ± 0.9 kcal/mol, ΔE -33.3 ± 0.8 kcal/mol

* * *

Start: C=C=CC1CS1.CC1(C=S)CO1
* C[C@@]1(CSCC#C[C@@H]2CS2)CO1, barrier 20.0 ± 0.8 kcal/mol, ΔE -20.6 ± 0.8 kcal/mol
* C#C[C@@H](SC[C@@]1(C)CO1)[C@H]1CS1, barrier 24.2 ± 0.9 kcal/mol, ΔE -18.9 ± 0.9 kcal/mol